Calculated start, saddle point and product (gas phase, electronic energies; ±2 kJ/mol)

C#C/C(CCC)=C(/C)O → C=C=C(CCC)C(C)=O ([1,5] hydrogen shift)

Start (Å)
C 1.3 -1.5 -2.6
C 0.7 -1.2 -1.7
C -0.1 -0.8 -0.6
C 0.6 -0.3 0.7
C 1.0 1.2 0.6
C 1.8 1.6 1.9
C -1.5 -0.7 -0.8
C -2.5 -0.3 0.2
O -2.0 -1.1 -1.9
H 1.9 -1.9 -3.4
H -0.1 -0.5 1.6
H 1.5 -0.9 0.8
H 0.1 1.8 0.6
H 1.5 1.4 -0.3
H 1.2 1.4 2.8
H 2.7 1.0 1.9
H 2.0 2.6 1.8
H -2.1 0.0 1.2
H -3.2 -1.1 0.4
H -3.1 0.5 -0.2
H -1.3 -1.4 -2.5

Saddle point (Å), 160 kJ/mol above the start
C 0.7 -1.4 -2.9
C 0.8 -1.3 -1.6
C 0.1 -1.0 -0.5
C 0.7 -0.4 0.8
C 0.9 1.1 0.7
C 1.5 1.7 2.0
C -1.3 -0.9 -0.8
C -2.3 -0.3 0.1
O -1.7 -1.0 -2.0
H 0.9 -2.1 -3.6
H 0.1 -0.6 1.6
H 1.7 -0.9 1.0
H -0.1 1.6 0.5
H 1.5 1.4 -0.1
H 0.8 1.5 2.8
H 2.4 1.2 2.2
H 1.6 2.8 1.9
H -1.8 -0.0 1.1
H -3.0 -1.1 0.3
H -2.8 0.5 -0.3
H -0.5 -1.0 -2.8

Product (Å), -20 kJ/mol from the start
C 1.2 -1.7 -2.7
C 0.6 -1.3 -1.7
C -0.1 -0.8 -0.6
C 0.6 -0.1 0.5
C 0.5 1.4 0.4
C 1.2 2.2 1.5
C -1.5 -1.1 -0.5
C -2.2 -0.9 0.8
O -2.1 -1.5 -1.5
H 1.7 -2.7 -2.7
H 0.3 -0.4 1.5
H 1.7 -0.3 0.5
H -0.6 1.7 0.3
H 0.9 1.7 -0.6
H 0.7 1.9 2.5
H 2.2 1.9 1.6
H 1.1 3.2 1.4
H -1.8 -1.5 1.5
H -3.3 -1.1 0.7
H -2.1 0.2 1.1
H 1.3 -1.1 -3.6

Bond lengths, start to saddle to product (Å; atoms in order): O9–H21 0.97, 1.41, 4.08; C1–H21 2.67, 1.27, 1.08


C=NCC(=C=O)CP → O=C1CN2CC12CP

Start (Å)
C -0.4 2.7 -1.3
N -1.0 1.9 -0.5
C -0.2 1.1 0.4
C -0.6 -0.3 0.3
C -1.6 -0.7 -0.4
O -2.6 -1.0 -1.0
C 0.2 -1.4 1.0
P 1.9 -1.7 0.1
H -0.9 3.3 -2.0
H 0.7 2.7 -1.4
H 0.9 1.2 0.1
H -0.3 1.5 1.4
H 0.5 -1.0 2.0
H -0.3 -2.3 1.1
H 1.4 -2.5 -0.9
H 2.3 -2.7 0.9

Saddle point (Å), 132 kJ/mol above the start
C -0.9 1.8 -1.4
N -0.9 2.1 -0.1
C 0.4 1.4 0.4
C -0.2 0.0 0.2
C -1.1 0.1 -0.8
O -2.0 -0.6 -1.3
C 0.1 -1.2 1.0
P 1.9 -1.7 0.6
H -1.8 2.0 -1.9
H -0.0 1.7 -2.0
H 1.2 1.6 -0.2
H 0.5 1.6 1.5
H 0.1 -0.9 2.1
H -0.6 -2.0 0.8
H 1.6 -2.3 -0.6
H 1.8 -3.0 1.3

Product (Å), 22 kJ/mol from the start
C -0.9 1.5 -1.3
N -0.6 1.6 0.1
C 0.8 1.4 0.1
C -0.0 0.2 0.1
C -0.5 0.1 -1.3
O -0.8 -0.9 -2.1
C -0.1 -0.9 1.1
P 1.3 -2.0 1.0
H -2.0 1.6 -1.5
H -0.4 2.2 -2.0
H 1.4 1.7 -0.7
H 1.3 1.5 1.1
H -0.1 -0.4 2.1
H -1.1 -1.4 1.0
H 1.0 -2.7 -0.1
H 0.8 -3.0 1.9

Changing bonds at start, saddle and product (Å; atoms numbered as listed): C1–C5 3.70, 1.81, 1.53; N2–C4 2.42, 2.14, 1.54